Computed reactant, transition state and product (gas phase, electronic energies; machine-learned potential, ±0.6 kcal/mol)

O=C[C@H]1N2CC[C@@]1(O)C2 → O=C1CCN(/C=C\O)C1

Reactant (Å):
O 2.211 0.438 -1.814
C 1.362 1.170 -1.356
C 0.548 0.826 -0.144
N -0.923 0.716 -0.468
C -1.443 0.427 0.906
C -0.431 -0.618 1.447
C 0.455 -0.675 0.208
O 1.543 -1.521 0.294
C -0.615 -0.697 -0.912
H 1.152 2.149 -1.816
H 0.772 1.542 0.654
H -1.460 1.348 1.483
H -2.457 0.044 0.821
H 0.122 -0.278 2.320
H -0.877 -1.587 1.664
H 2.103 -1.331 -0.466
H -0.205 -0.705 -1.918
H -1.451 -1.389 -0.824

Transition state (Å), 26.3 kcal/mol above it:
O 1.937 0.148 -1.757
C 1.479 1.076 -1.027
C 0.238 1.243 -0.381
N -1.049 0.605 -0.546
C -1.468 0.327 0.858
C -0.360 -0.604 1.443
C 0.409 -0.861 0.187
O 1.549 -1.443 0.078
C -0.588 -0.724 -0.954
H 2.187 1.850 -0.698
H 0.203 2.120 0.255
H -1.562 1.260 1.408
H -2.437 -0.167 0.830
H 0.247 -0.165 2.228
H -0.780 -1.543 1.811
H 1.902 -1.071 -0.825
H -0.123 -0.715 -1.932
H -1.380 -1.475 -0.899

Product (Å), at -11.7 kcal/mol:
O 2.101 0.371 -1.533
C 1.371 1.405 -1.011
C 0.119 1.449 -0.528
N -0.899 0.468 -0.430
C -1.313 0.227 0.970
C -0.299 -0.785 1.527
C 0.270 -1.420 0.266
O 1.256 -2.114 0.188
C -0.534 -0.862 -0.900
H 1.908 2.341 -1.076
H -0.202 2.421 -0.180
H -1.335 1.164 1.519
H -2.318 -0.194 0.955
H 0.517 -0.306 2.066
H -0.730 -1.548 2.174
H 1.937 -0.457 -1.072
H 0.003 -0.852 -1.842
H -1.447 -1.453 -1.015

Bond lengths, start to saddle to product (Å; atoms in order): C3–C7 1.54, 2.19, 2.98; O8–H16 0.96, 1.04, 2.19; O1–H16 2.23, 1.54, 0.96